Calculated reaction energies (gas phase, electronic energies; reactants and products apart; closed-shell steps only; from a machine-learned potential)

CO[C:1](/C=N\C#N)([CH3:2])[N:3]=C=[O:4] → C(#[N:3])[OH:4].CO[C:1](/C=N\C#N)=[CH2:2] (fragmentation): broken C1–N3, C2–H5; formed O4–H5; energy change 38.1 ± 0.8 kcal/mol

C[C:3](/C=[N:4]\C#N)(N=C=O)[O:2][CH3:1] → C/[C:3](=C\[NH:4]C#N)N=C=O.[CH2:1]=[O:2] (loss of formaldehyde): broken C1–H5, O2–C3; formed N4–H5; energy change 12.2 ± 0.8 kcal/mol

CO[C:1](C)(/[CH:2]=N\C#N)[N:3]=C=O → CO[C:1](C)=[C:2]=NC#N.O=C=[NH:3] (loss of isocyanic acid): broken C1–N3, C2–H4; formed N3–H4; energy change 31.2 ± 0.8 kcal/mol

CO[C:1](/C=N\C#[N:3])(N=C=O)[CH3:2] → CO/[C:1](=C\N=C=[N:3][CH3:2])N=C=O ([1,5] shift of a group): broken C1–C2; formed C2–N3; energy change 11.0 ± 0.8 kcal/mol

COC(N=C=O)([CH3:1])/[CH:2]=N\C#[N:3] → CO[C@@]1(N=C=O)[CH2:1][C@H:2]1N=C=[NH:3] (rearrangement): broken C1–H4; formed C1–C2, N3–H4; energy change 14.9 ± 0.8 kcal/mol

* * *

C1C([CH:2]=[O:1])O[BH:4][CH2:3]1 → C1[C@@H]2O[BH:4][O:1][C@@H:2]2[CH2:3]1 (rearrangement): broken C3–B4; formed O1–B4, C2–C3; energy change -19.6 ± 0.5 kcal/mol

B1O[CH:2](C=[O:1])[CH2:3][CH2:4]1 → B(O/[CH:2]=C\[OH:1])[CH:4]=[CH2:3] (rearrangement): broken C2–C3, C4–H5; formed O1–H5; energy change 21.9 ± 0.5 kcal/mol

B1CC[CH:2](C=[O:1])O1 → B1CC/[C:2](=C\[OH:1])O1 ([1,3] hydrogen shift): broken C2–H3; formed O1–H3; energy change 7.6 ± 0.5 kcal/mol

O=C[CH:1]1[CH2:2]CB[O:3]1 → O=C/[CH:1]=[CH:2]/CB[OH:3] (rearrangement): broken C1–O3, C2–H4; formed O3–H4; energy change 1.7 ± 0.5 kcal/mol

O=[CH:1][CH:2]1CCB[O:3]1 → O=[C:1]=[CH:2]CCB[OH:3] (rearrangement): broken C1–H4, C2–O3; formed O3–H4; energy change 7.0 ± 0.5 kcal/mol

* * *

CCO/[CH:2]=C/C(C)=[CH2:1] → CCO[CH:2]1C=C(C)[CH2:1]1 (ring closure (ring of 4)): formed C1–C2; energy change 12.5 ± 0.3 kcal/mol

C=C(C)/[CH:1]=C/[O:2][CH2:3][CH3:4] → C=C(C)[CH2:1]C=[O:2].[CH2:3]=[CH2:4] (loss of ethylene): broken O2–C3, C4–H5; formed C1–H5; energy change 15.2 ± 0.3 kcal/mol

* * *

CC[N:2](C(C)=[CH2:1])[NH:3][OH:4] → CC[N:2]=C(C)[CH3:1].[NH:3]=[O:4] (fragmentation): broken N2–N3, O4–H5; formed C1–H5; energy change 10.6 ± 2.1 kcal/mol

C=C(C)[N:1](CC)[NH:2][OH:3] → C=C(C)[NH:1]CC.[NH:2]=[O:3] (fragmentation): broken N1–N2, O3–H4; formed N1–H4; energy change 13.1 ± 2.1 kcal/mol

CCN(N[OH:3])[C:2](C)=[CH2:1] → CCN1N[O:3][CH2:1][CH:2]1C (rearrangement): broken O3–H4; formed C1–O3, C2–H4; energy change -6.2 ± 0.6 kcal/mol

* * *

CC(C)C[BH-:1](C)[O+:3]1C[C:2]12CC2P → CC(C)C[B:1](C)[O:3]C[C@H:2]1C[C@H]1P (rearrangement): broken B1–H4, C2–O3; formed H4–C2; energy change -73.8 ± 0.8 kcal/mol

* * *

CC/C=N/[CH:1]1[BH:2][PH:3]1 → CC/C=N/[CH:1]=[P:3]/[BH2:2] (rearrangement): broken C1–B2, P3–H4; formed B2–H4; energy change -2.0 ± 0.5 kcal/mol

CC/C=[N:1]/C1[BH:2][PH:3]1 → CC/C=[N+:1]1/C2[BH2-:2][P:3]21 (rearrangement): broken P3–H4; formed N1–P3, B2–H4; energy change 1.1 ± 0.5 kcal/mol

* * *

CO[SiH3:1].NC(O)[C:2]1=[N:3]C1 → CO[SiH2:1][N:3]1C[C@H:2]1[C@H](N)O (addition): broken Si1–H4; formed Si1–N3, H4–C2; energy change -55.5 ± 0.6 kcal/mol

CO[SiH3:1].NC(O)C1=[N:2][CH2:3]1 → CO[SiH2:1]/[N:2]=C(/C(N)O)[CH3:3] (two become one): broken Si1–H4, N2–C3; formed Si1–N2, H4–C3; energy change -73.5 ± 0.6 kcal/mol

* * *

C=C[C:1]1=C([S:2][N:3]=[NH:4])C1C → C=C[C@@H:1]1C(=[S:2])[C@@H]1C.[N:3]#[N:4] (loss of nitrogen): broken S2–N3, N4–H5; formed C1–H5; energy change -65.4 ± 0.6 kcal/mol

C=C[C:1]1=C([S:2][N:3]=[NH:4])C1C → C=C[C@H:1]1C(=[S:2])[C@@H]1C.[N:3]#[N:4] (loss of nitrogen): broken S2–N3, N4–H5; formed C1–H5; energy change -65.6 ± 0.6 kcal/mol

C=CC1=C([S:1][N:2]=[NH:3])C1C → C=CC1=C([SH:1])C1C.[N:2]#[N:3] (loss of nitrogen): broken S1–N2, N3–H4; formed S1–H4; energy change -56.5 ± 0.6 kcal/mol

C[CH:2]1C(C=[CH2:1])=C1SN=N → C[C:2]1=C(SN=N)C/1=C/[CH3:1] ([1,5] hydrogen shift): broken C2–H3; formed C1–H3; energy change 4.0 ± 0.6 kcal/mol

* * *

O=C(F)O[N:1]1N[N:2]1[SH:3].O[C:4]1=[CH:5]C1Cl → O=C(F)O/[N:1]=[NH+]/[N:2]([S-:3])[C@@:4]1(O)[C@H](Cl)[CH2:5]1 (two become one): broken N1–N2, S3–H6; formed N2–C4, H6–C5; energy change -55.2 ± 1.0 kcal/mol

ClC1C=C1[OH:3].O=[C:1](ON1NN1S)[F:2] → O=[C:1](ON1NN1S)[O:3]C1=CC1Cl.[FH:2] (exchange): broken C1–F2, O3–H4; formed C1–O3, F2–H4; energy change -1.0 ± 0.9 kcal/mol

F[C:2](ON1NN1S)=[O:1].O[C:3]1=C[CH:4]1Cl → O[C@@:3]1([O:1][C@@H:2](F)ON2NN2S)C=[C:4]1Cl (addition): broken C4–H5; formed O1–C3, C2–H5; energy change 4.7 ± 0.9 kcal/mol

* * *

C#C[C:1](C=C)([NH2:2])[Cl:3] → C#C[C:1](C=C)=[NH:2].[ClH:3] (loss of hydrogen chloride): broken C1–Cl3, N2–H4; formed Cl3–H4; energy change 7.6 ± 0.5 kcal/mol

N[C:2](C#[CH:1])([Cl:3])[CH:4]=[CH2:5] → N[C:2]1=C=[CH:1][CH2:5][CH:4]1[Cl:3] (rearrangement): broken C2–Cl3; formed C1–C5, Cl3–C4; energy change 7.2 ± 0.5 kcal/mol

N[C:2](Cl)(C#[CH:1])[CH:3]=[CH2:4] → N[C:2](Cl)=C=[CH2:1].[CH:3]#[CH:4] (loss of acetylene): broken C2–C3, C4–H5; formed C1–H5; energy change 38.5 ± 0.5 kcal/mol

* * *

C=C(CCl)/C([OH:1])=[CH:2]/CC → C=C(CCl)C(=[O:1])[CH2:2]CC ([1,3] hydrogen shift): broken O1–H3; formed C2–H3; energy change -11.0 ± 0.6 kcal/mol

O/C(C(CCl)=[CH2:1])=[CH:2]\C[CH3:3] → O/C(=C(/CCl)[CH3:1])[CH:2]1C[CH2:3]1 (rearrangement): broken C3–H4; formed C1–H4, C2–C3; energy change 5.4 ± 0.6 kcal/mol

* * *

CC(Cl)c1n[cH:3]o[n:4]1.C[C:1]#[C:2]C(=O)S → C[C@@H](Cl)C1=N[C@H:3]2O[N:4]1[C:1](C)=[C:2]2C(=O)S ([4+2] cycloaddition): formed C1–N4, C2–C3; energy change 1.4 ± 1.0 kcal/mol